Isomers by computed energy, kcal/mol (gas phase, electronic energies; best shapes found; from a machine-learned potential)

isomer,energy
CC(=O)CC(=N)c1ccc(Cl)cc1,0.0
N=C(CCC=O)c1ccc(Cl)cc1,4.9 ± 0.9
N=C(CC1CO1)c1ccc(Cl)cc1,27.9 ± 0.9
N=C1C[C@@H]2O[C@@H]2[C@@H]2C=C1CC=C2Cl,74.8 ± 1.0

isomer,energy
S=CC1=PCS1,0.0
S=C=C1PCS1,12.4 ± 0.4
S=C=C=[PH]1CS1,21.8 ± 0.5
S=[C-]C1=PC[SH+]1,66.1 ± 2.0